Isomers by computed energy, kJ/mol (gas phase, no zero-point energy; best shapes found; from a machine-learned potential)

C=C(Cl)CC=C=N  0
C=C(Cl)C1C=C1N  95 ± 2
C=C(Cl)/C=C/[C]N  96 ± 2
C=C(Cl)/C=C\[C]N  109 ± 2

---

COC(=O)/N=C\CSC  0
COCC(N=C=O)SC  29 ± 3
C=C(/N=C(\O)OC)SC  37 ± 3
COC(=O)N1CC1SC  58 ± 3

---

CC[C@]12CP1[C@H]2C  0
C=CC1(CC)CP1  7 ± 2
C=C/C(=C\C)CP  16 ± 2
C=CC(CC)=[PH]=C  153 ± 2

---

C/C=N/S  0
C=CNS  27 ± 1
SN1CC1  98 ± 1
C=[N+]([CH2-])S  204 ± 1

---

C[C@H]1ON[C@@H](N)[C@@H]1[C@H](C)O  0
C/C=C(\[C@H](C)O)[C@H](N)NO  56 ± 3
C[C@@H](ON)[C@H](C=N)[C@H](C)O  59 ± 3
C[C@H]1ON[C@@H]([NH3+])[C-]1[C@H](C)O  284 ± 3

---

Bn1sc(=O)c(C)c1C  0
BN1SC(C(C)=O)=C1C  123 ± 3
BN=C(C)C(=S)C(C)=O  123 ± 3
BN1SC(C(=C)O)=C1C  180 ± 3
BN1S/C(=C(\C)O)C1=C  190 ± 3

---

COC(=O)NCC=C(C)C  0
COCC(N=C=O)C(C)C  38 ± 3
COC(=O)N1CC1C(C)C  69 ± 3
C=[N+]([CH-]C(C)C)C(=O)OC  202 ± 3

---

CC(=N)C(N)O  0
CC(N)(O)C=N  7 ± 2
C[C@]1(N)O[C@H]1N  62 ± 2

---

C#CC(=O)/C(C)=C(\C)OC  0
C#C/C(O)=C(\C)C(=C)OC  10 ± 2
C=C=C(C)C(O)=C=COC  80 ± 2
C#C[C@]1(O)C[C@@H]1C(=C)OC  83 ± 2

---

Fc1ccc(NCC=S)cc1  0
Fc1ccc(N2CC2S)cc1  48 ± 3
FC1=CC/C(=N/CC=S)C=C1  107 ± 3